Isomers, calculated energies in kcal/mol (gas phase, no zero-point energy; best shapes found; machine-learned potential, ±0.6 kcal/mol)

| isomer | energy |
|---|---|
| F[C@]1(Cl)CN2CCC[C@H]2O1 | 0.0 |
| C=C[C@H]1O[C@@](F)(Cl)CN1C | 20.6 |
| C=NCC(F)(Cl)O/C=C\C | 31.5 |
| C=NCC(F)(Cl)O/C=C/C | 32.1 |
| C/C=C\OC(F)(Cl)/C=N/C | 33.4 |

| isomer | energy |
|---|---|
| C=NN[C@@]1(C)C[C@H]1O | 0.0 |
| C[C@]12C[C@H]1OCNN2 | 0.6 |
| CC1(NNCO)C=C1 | 29.7 |

| isomer | energy |
|---|---|
| C=C/C(=N/C)C(C)=O | 0.0 |
| C=C=C(NC)C(C)=O | 9.2 |
| C#C/C(NC)=C(\C)O | 18.9 |
| C#C/C(NC)=C(/C)O | 22.4 |
| C=C=C1N(C)C1(C)O | 44.9 |

| isomer | energy |
|---|---|
| C=C1CCPCC1=O | 0.0 |
| C=C1CCPC=C1O | 5.8 |
| CC12CCP1CC2=O | 8.2 |
| C=C1CCP2CC12O | 10.4 |
| C=PCCC(=C)C=O | 23.6 |

| isomer | energy |
|---|---|
| CC(N)(C=O)C(=O)P | 0.0 |
| CC(N)(C=O)C(O)=P | 3.0 |
| C[C@]1(N)C(=O)P[C@@H]1O | 4.8 |
| C[C@]1(N)C(O)=P[C@@H]1O | 8.7 |
| C[C@]12N[C@@]1(O)P[C@@H]2O | 27.6 |

| isomer | energy |
|---|---|
| CC1C=CN(N)CO1 | 0.0 |
| CO/C(C)=C\C=N\N | 6.3 |
| CC1CC=[N+]([NH-])CO1 | 13.5 |